Isomers, calculated energies in kJ/mol (gas phase, no zero-point energy; best shapes found; from a machine-learned potential, ±3 kJ/mol)

isomer,energy
C=C1CC/C1=C\C(S)CCl,0
C=C1C[C@@H]([C@H](S)CCl)C1=C,1
S[C@@H]1[C@H](Cl)[C@@]23CC[C@@H]2C[C@@H]13,45
S[C@H](CCl)[C@@H]1[C@@H]2[C@H]3CC[C@@]123,158
S[C@H](CCl)[C@@H]1CC2=C1CC2,167

---

isomer,energy
COC1C=C(F)C(F)=NN1,0
CO[C-]1C=C(F)C(F)N=[NH+]1,44
C=C(F)/C(F)=N\N=C/OC,58
COC1CC(F)=C(F)N=N1,61
CO/C=C/C(F)=C(/F)N=N,90

---

isomer,energy
CC/C(C)=C(F)/C=C/Cl,0
C=C(CC)/C(F)=C/CCl,2
C=C/C(F)=C(/CC)CCl,4
CC1(/C(F)=C/CCl)CC1,34
CCC(=C=CCCl)CF,71

---

isomer,energy
CC1=CC[C@](N)(OP)[C@@H]1C,0
CC/C(C)=C\CC(=N)OP,26
C/C=C(/C)C(C)C(=N)OP,29
C=C[C@@H](C)[C@@H](C)C(=N)OP,37

---

isomer,energy
COOC(C)C(N)=O,0
COOC(C)C(=N)O,54
COO/C(C)=C(\N)O,101

---

isomer,energy
C/N=C1/C(C)=C(OC)C1Cl,0
CN=C=C(C)/C(=C/Cl)OC,42
C=NC1=C(C)C1(CCl)OC,133